Calculated reactions, lowest barriers found (gas phase, no zero-point energy; relative to separate molecules; from a machine-learned potential, ±3 kJ/mol)

C1=CN2NC12.CC1=COSC1

| product | reaction energy (kJ/mol) | barrier (kJ/mol) | kind |
|---|---|---|---|
| CC1=CSO[C@@H]1[C@@H]1C[C@H]2NN21 | -161 | 129 | addition |